Calculated reaction energies (gas phase, no zero-point energy; reactants and products apart; closed-shell steps only; machine-learned potential)

reaction, reaction energy (eV)
C=C1CC=C(S)O1>>C=C(O)CC=C=S  0.47 ± 0.02
C=C1CC=C(S)O1>>C=C1CCC(=S)O1  -0.56 ± 0.02
C=C1CC=C(S)O1>>C=C1CC1C(=O)S  0.47 ± 0.02
C=C1CC=C(S)O1>>SC1=C[C@H]2C[C@H]2O1  0.50 ± 0.02
C=C1CC=C(S)O1>>C=C([O-])CC=C=[SH+]  2.98 ± 0.09
C=C1CC=C(S)O1>>C=C/C=C\C(=O)S  -0.36 ± 0.02
N#CC(O)=S.OC1=NCC1Cl>>N=C(C(O)=S)N1CC(Cl)C1=O  -1.58 ± 0.03
N#CC(O)=S.OC1=NCC1Cl>>N#C[C@](O)(S)N1C[C@H](Cl)C1=O  -0.95 ± 0.03
N#CC(O)=S.OC1=NCC1Cl>>OC1=C=N[C@]2(O)[C@@H](Cl)CN2S1  1.33 ± 0.03
CC#CC/C(C)=C/C>>C=C=C1CC1(C)CC  0.75 ± 0.01
CC#CC/C(C)=C/C>>C=C=CC.CC#CC  1.54 ± 0.01
c1ccc2c(C3CC3)c[nH]c2c1>>C1=CC2=C(C3CC3)C=NC2C=C1  1.72 ± 0.04
c1ccc2c(C3CC3)c[nH]c2c1>>C/C=C/c1c[nH]c2ccccc12  -0.40 ± 0.04
CSNC(=N)O/C=C/O>>CSNC#N.O=CCO  0.53 ± 0.03
CSNC(=N)O/C=C/O>>CSN=C=N.O/C=C/O  1.15 ± 0.03
CSNC(=N)O/C=C/O>>CSNC(=N)OCC=O  -0.42 ± 0.03
C[C@]12O[C@H]1CN2F>>C/C(F)=N/CC=O  -3.39 ± 0.02
C[C@]12O[C@H]1CN2F>>CC(=O)C1CN1F  -0.88 ± 0.02
C[C@]12O[C@H]1CN2F>>CC1=NC[C]O1.F  -1.40 ± 0.02
C[C@]12O[C@H]1CN2F>>C[C@@]12N=C[C@@H]1O2.F  -0.71 ± 0.02
C[C@]12O[C@H]1CN2F>>CC1(O)C=CN1F  -0.57 ± 0.02
C=NC(=C)C(C)(O)N(C)CC>>C/C=N/C.C=N/C(C)=C(/C)O  0.12 ± 0.03
C=NC(=C)C(C)(O)N(C)CC>>C=N[C@]1(C)CCN(C)[C@]1(C)O  -0.91 ± 0.03
C=NC(=C)C(C)(O)N(C)CC>>C#N.C=CC(C)(O)N(C)CC  0.27 ± 0.03
C=CCC(=C)[SiH](S)C=N>>C=CC[C@]1(C)S[Si@@H]1C=N  0.23 ± 0.03
C=CCC(=C)[SiH](S)C=N>>C=C1CCCS[SiH]1C=N  -0.73 ± 0.03
C=CCC(=C)[SiH](S)C=N>>C#C.C=C(C)[SiH](S)C=N  1.64 ± 0.03
C=CCC(=C)[SiH](S)C=N>>C=CC[C@H]1CN=C[Si@@H]1S  -0.47 ± 0.03
C=CCC(=C)[SiH](S)C=N>>C=CC[C@]1(C)N=C[Si@@H]1S  0.09 ± 0.03
O=C(Cc1ccccc1)C1CC1>>OC(Cc1ccccc1)=C1CC1  1.02 ± 0.02
O=C(Cc1ccccc1)C1CC1>>C=C(C)C(=O)Cc1ccccc1  -0.23 ± 0.02
O=C(Cc1ccccc1)C1CC1>>O=C1CC2=CCC=CC2C12CC2  0.75 ± 0.02
O=C(Cc1ccccc1)C1CC1>>O=C1CC2=C[C@H](C=CC2)[C@@H]2C[C@H]12  2.10 ± 0.02
O=C(Cc1ccccc1)C1CC1>>O=C1CC2=CC(C=CC2)C12CC2  2.78 ± 0.02
CNC#CC1=NCP1>>C=NC(=P)C#CNC  0.13 ± 0.02
CNC#CC1=NCP1>>CN=C=C=C1NCP1  -0.04 ± 0.03
CNC#CC1=NCP1>>CNC#CC1N=CP1  0.27 ± 0.02
CNC#CC1=NCP1>>C=P.CNC#CC#N  0.28 ± 0.02
CNC#CC1=NCP1>>CN=C=C=C=NCP  0.04 ± 0.03
CNC#CC1=NCP1>>CN1C=C1C1=NCP1  1.56 ± 0.02
C=C=C1C(O)CCN1CC>>C=C[C@]12O[C@H]1CCN2CC  -0.20 ± 0.03
C=C=C1C(O)CCN1CC>>C#CC1=CCCN1CC.O  0.57 ± 0.03
C=C=C1C(O)CCN1CC>>C=C=CN(CC)CCC=O  0.54 ± 0.03
C=C=C1C(O)CCN1CC>>C=C=C(C=O)N(CC)CC  0.39 ± 0.03
NC1=NCCO1.O=C=C(F)CS>>O=C(NC1=NCCO1)C(F)CS  -2.06 ± 0.04
NC1=NCCO1.O=C=C(F)CS>>N/C(=N/CCO)SCC(F)=C=O  -0.15 ± 0.04
NC1=NCCO1.O=C=C(F)CS>>N[C@]1([C@](F)(C=O)CS)N=CCO1  -1.12 ± 0.04